Isomers by computed energy, kcal/mol (gas phase, no zero-point energy; best shapes found; machine-learned potential)

isomer,energy
O=C(CO)OCCF,0
O/C=C(/O)OCCF,29 ± 1
OC1(OCCF)CO1,34 ± 1

---

isomer,energy
O=C1CC=CS1,0
O=C=C/C=C\S,27 ± 1
O=C/C=C\C=S,28 ± 1
O=C=CCC=S,32 ± 1
O=C1CC1C=S,48 ± 1

---

isomer,energy
C=CC1=NCC1=C=O,0
C=NCC=C=C=C=O,19 ± 1
O=C=C1CN2CC=C12,46 ± 1
O=CC1=C2C=CN2C1,47 ± 1

---

isomer,energy
CC1CNCC=C1N,0
C=CC(=N)C(C)CN,11 ± 1
C=C[C@@]1(N)[C@@H](C)[C@H]1N,23 ± 1
C=C[C@]1(N)C[C@H]1CN,24 ± 1
C=C=C(N)C(C)CN,27 ± 1

---

isomer,energy
N/N=C1/CCC1=O,0
N=NC1CCC1=O,10 ± 1
NNC1=CCC1=O,10 ± 1
N/N=C1/CC=C1O,14 ± 1
N=NC1=C(O)CC1,15 ± 1

---

isomer,energy
C=C(C)[SiH2]OC[C@H]1C[C@@H]1O,0
C=C(C)[SiH2]CC(O)CC=O,1 ± 1
C=C(C)[SiH2]C/C(O)=C/CO,6 ± 1
CC1(C)O[C@H]([C@H]2CO2)C[SiH2]1,18 ± 1
C=C(C)[SiH2]C[C@H](O)[C@H]1CO1,23 ± 1

---

isomer,energy
BC(=C=C=S)C=C,0
S=C=C=C1BCC1,1 ± 2
C=C[BH2-]C#CC#[S+],19 ± 2

---

isomer,energy
C=C(S)C(=C)OC,0
C=C(CC=S)OC,1 ± 1
COC1=CC(S)C1,7 ± 1
CO[C@@]12C[C@]1(S)C2,34 ± 1
CO[C]CC(C)=S,41 ± 1

---

isomer,energy
C=N/C(S)=N/C(C)=O,0
C=N/C(S)=N\C(C)=O,2 ± 1
C=N/C=N/C(=O)CS,8 ± 1
C=[N+]1CC([O-])=NC1S,28 ± 1
C=NC(S)/N=C1\CO1,48 ± 1
C=NC([S-])/[NH+]=C1\CO1,71 ± 1

---

isomer,energy
CC1(C)NCOC1=O,0
CC(C)(C=O)NC=O,4 ± 1
C=NC(C)(C)C(=O)O,8 ± 1
C=C(C)C(=O)OCN,9 ± 1
C[C@]12C[C@@]1(O)OCN2,40 ± 1
CC1(C)N2COC21O,54 ± 1